Partners for CC(C)(C)c1ccc[nH]1: lowest computed barriers found (gas phase, no zero-point energy; reactants and products apart; from a machine-learned potential, ±0.03 eV)

| partner | products | barrier (eV) | reaction energy (eV) |
|---|---|---|---|
| vinyl alcohol | CC(C)(C)C1(CC=O)CC=CN1 | 1.63 | -0.26 |
| phosphaethene | CC(C)(C)[C@]12C=C[C@H](CP1)N2 | 0.40 | -0.57 |
| borane | B[C@H]1C=CN[C@@H]1C(C)(C)C | 0.08 | -0.29 |
| hydrogen chloride | CC(C)(C)C1=NCC=C1.Cl | 0.62 | +0.52 |
| phosphine | CC(C)(C)C1(P)C=CCN1 | 1.80 | +0.26 |
| hydroxyborane | CC(C)(C)[C@H]1C=C[C@H](BO)N1 | 1.42 | -0.28 |